Calculated reaction path (gas phase, electronic energies; ±0.6 kcal/mol)

CC(C)[C@H]1[C@@H](C)[C@@H]1CCl → C/C(=C\CCl)CC(C)C

Reactant (Å):
C -0.654 1.649 1.652
C 0.398 0.912 0.831
C 1.522 1.849 0.401
C -0.242 0.268 -0.373
C 0.336 -0.935 -1.073
C 1.607 -1.602 -0.619
C -0.922 -1.074 -0.265
C -2.227 -1.282 -0.954
Cl -2.428 -2.989 -1.479
H -0.215 2.101 2.541
H -1.111 2.445 1.061
H -1.444 0.969 1.969
H 0.826 0.127 1.460
H 1.134 2.639 -0.243
H 2.287 1.309 -0.155
H 1.993 2.320 1.263
H -0.737 0.981 -1.028
H 0.183 -0.950 -2.146
H 1.704 -1.581 0.464
H 1.617 -2.646 -0.931
H 2.485 -1.115 -1.044
H -0.814 -1.583 0.685
H -3.074 -1.065 -0.310
H -2.294 -0.676 -1.854

Transition state (Å), 72.6 kcal/mol above it:
C 0.424 1.920 2.185
C 0.823 1.177 0.909
C 1.605 2.117 -0.014
C -0.413 0.613 0.284
C -0.502 -0.644 -0.471
C 0.784 -1.420 -0.680
C -1.745 -1.346 -0.612
C -1.929 -2.470 -1.533
Cl -1.512 -4.095 -0.747
H 1.302 2.315 2.695
H -0.230 2.759 1.940
H -0.110 1.265 2.872
H 1.484 0.350 1.186
H 0.979 2.957 -0.315
H 1.939 1.605 -0.915
H 2.483 2.513 0.499
H -1.332 1.185 0.365
H -0.577 0.168 -1.306
H 1.023 -1.975 0.226
H 0.684 -2.145 -1.484
H 1.617 -0.759 -0.913
H -2.611 -0.988 -0.071
H -2.961 -2.594 -1.838
H -1.289 -2.439 -2.409

Product (Å), at -3.3 kcal/mol:
C 0.078 1.822 2.152
C 0.603 0.990 0.988
C 1.841 1.658 0.399
C -0.510 0.791 -0.063
C -0.503 -0.551 -0.742
C 0.716 -0.891 -1.546
C -1.548 -1.376 -0.581
C -1.700 -2.729 -1.172
Cl -1.333 -4.013 0.043
H 0.852 1.981 2.903
H -0.252 2.801 1.799
H -0.769 1.336 2.634
H 0.882 0.004 1.374
H 1.593 2.670 0.071
H 2.236 1.119 -0.460
H 2.634 1.734 1.144
H -1.482 0.923 0.414
H -0.420 1.581 -0.818
H 1.589 -0.958 -0.896
H 0.630 -1.835 -2.074
H 0.921 -0.105 -2.276
H -2.363 -1.052 0.056
H -2.724 -2.915 -1.483
H -1.037 -2.912 -2.009

Bond lengths, start to saddle to product (Å; atoms in order): C4–C7 1.51, 2.53, 2.46; C5–H18 1.08, 1.17, 2.14; C4–H18 2.19, 1.66, 1.10


C=C(O)/C([SiH3])=C\C → C=C/C([SiH3])=C(\C)O ([1,5] hydrogen shift)

Reactant (Å):
C -0.410 -1.910 -0.567
C -0.640 -0.603 -0.737
O -1.623 -0.118 -1.559
C 0.145 0.502 -0.163
Si 0.486 1.964 -1.277
C 0.592 0.523 1.106
C 0.348 -0.491 2.179
H 0.408 -2.244 0.048
H -1.017 -2.656 -1.062
H -2.048 -0.856 -2.005
H 1.510 2.790 -0.608
H 0.996 1.512 -2.586
H -0.718 2.784 -1.500
H 1.191 1.376 1.404
H -0.511 -1.118 1.956
H 1.216 -1.141 2.302
H 0.190 0.011 3.134

Transition state (Å), 37.0 kcal/mol above it:
C -0.691 -1.737 0.035
C -0.442 -0.557 -0.701
O -1.208 -0.262 -1.799
C 0.328 0.518 -0.239
Si 0.461 2.056 -1.283
C 0.660 0.552 1.118
C 0.543 -0.551 1.996
H 0.144 -2.393 0.242
H -1.593 -2.279 -0.243
H -1.580 -1.077 -2.145
H 1.292 3.019 -0.530
H 1.113 1.763 -2.573
H -0.853 2.674 -1.546
H 0.832 1.533 1.549
H -0.530 -1.182 1.336
H 1.133 -1.436 1.794
H 0.506 -0.315 3.054

Product (Å), at -0.3 kcal/mol:
C -1.014 -1.719 0.129
C -0.544 -0.498 -0.589
O -0.851 -0.466 -1.927
C 0.110 0.567 -0.089
Si 0.421 2.015 -1.222
C 0.575 0.637 1.304
C 1.245 -0.321 1.954
H -0.446 -2.596 -0.186
H -2.065 -1.901 -0.108
H -1.418 -1.208 -2.143
H 0.980 3.106 -0.395
H 1.396 1.686 -2.281
H -0.823 2.492 -1.855
H 0.390 1.573 1.820
H -0.910 -1.608 1.203
H 1.513 -1.249 1.468
H 1.555 -0.184 2.980

Bond lengths, start to saddle to product (Å; atoms in order): C7–H15 1.09, 1.41, 2.62; C1–H15 2.65, 1.42, 1.08